Loss of carbon dioxide: 8 computed examples (gas phase, no zero-point energy; closed-shell steps only; machine-learned potential)

(barrier; kcal/mol)
CC(C)(C(=O)O)/C(Cl)=N\O | CC(C)=C(Cl)NO.O=C=O | 50.4 ± 0.7
O=C(O)C1=NS1 | N#CS.O=C=O | 32.0 ± 2.0
O=C(O)CC#[N+][O-] | C=C=NO.O=C=O | 38.4 ± 0.5
CC1(Cl)BOC(=O)OC1 | CC(BCl)C=O.O=C=O | 30.5 ± 0.6
CCC1(C(=O)O)CC=CN1 | CCC1CC=CN1.O=C=O | 77.9 ± 0.7
C=C(COC=O)C(C)C | C=C(C)C(C)C.O=C=O | 52.4 ± 0.4
C=NC(CNC)OC=O | C/N=C/CNC.O=C=O | 49.6 ± 0.6
CC(C)(C(=O)O)/C(Cl)=N\O | CC(C)/C(Cl)=N\O.O=C=O | 78.8 ± 0.7